Isomers by computed energy, kJ/mol (gas phase, no zero-point energy; best shapes found; ±2 kJ/mol)

| isomer | energy |
|---|---|
| C[BH2-][OH+]CC(N)=O | 0 |
| C[BH2-][OH+]CC(=N)O | 66 |
| C[BH2-][OH+]/C=C(/[NH3+])[O-] | 207 |

| isomer | energy |
|---|---|
| CC1CC=NP1S | 0 |
| C=CNP1SC1C | 47 |
| C=CP(S)/N=C/C | 68 |
| C=CNP(S)C=C | 79 |
| N=CCC/C=P/S | 107 |
| C=CP([S-])/[NH+]=C/C | 119 |

| isomer | energy |
|---|---|
| C=CC1CCSNC1 | 0 |
| C=C1CCNSCC1 | 7 |
| C=CC(=C)CCSN | 44 |

| isomer | energy |
|---|---|
| CCc1ccn[nH]c1=O | 0 |
| CCc1ccnnc1O | 32 |
| OC1=NNC=CC12CC2 | 153 |
| CCC1C=CN=NC1=O | 171 |

| isomer | energy |
|---|---|
| F[C@@H]1COC[C@](Br)([C@@H](F)S)C1 | 0 |
| F[C@@H]1COC[C@@](F)([C@@H](S)Br)C1 | 6 |
| C=C(F)C[C@@](F)(CO)[C@@H](S)Br | 54 |
| FC1COCC(F)([CH-][SH+]Br)C1 | 120 |

| isomer | energy |
|---|---|
| C/C=C(\CC)C(O)(F)Cl | 0 |
| CC/C(=C(\O)Cl)C(C)F | 25 |
| CCC1(CC)OC1(F)Cl | 59 |